Retro-[2+2] cycloaddition, calculated reaction energy and barrier (electronic energies, gas phase; products apart; closed-shell steps only; machine-learned potential)

reaction energy, barrier in kJ/mol
OCO[C@@H](O)[C@@H]1CCO1 | C=CC(O)OCO.C=O | 62 ± 2 | 276 ± 2
C=CC(=O)[C@@H]1CO[C@H]1C | C=CC(=O)/C=C/C.C=O | 42 ± 2 | 204 ± 2
CN1CC(=O)N1C | C=NC.CN=C=O | -41 ± 2 | 192 ± 2
CC[C@@]1(OC)CO[C@H]1C | C=C(CC)OC.CC=O | 4 ± 2 | 287 ± 2
C[C@@]1([C@H](F)C(=O)F)N[C@@H](O)O1 | CC(=N)C(F)C(=O)F.O=CO | -25 ± 3 | 180 ± 3
C=CC1=NCC1=O | C=C=O.C=CC#N | 9 ± 2 | 180 ± 9
C=CCO/N=C1/COC1=O | C=CCON=C=C=O.C=O | 215 ± 3 | 262 ± 3
C[C@@H]1CC(=O)[C@H]1F | C=CC.O=C=CF | 174 ± 2 | 209 ± 2
CN1CC(=O)N1C | C/N=N/C.C=C=O | 99 ± 2 | 221 ± 2
NNCC1=NOC1 | C=O.N#CCNN | -140 ± 2 | 157 ± 9
C[C@@H]1CC(=O)[C@H]1F | C/C=C/F.C=C=O | 95 ± 2 | 201 ± 2
CCC(C)(N)N1C=NC1 | C#N.C=NC(C)(N)CC | -8 ± 3 | 206 ± 9